Lowest calculated barriers found (gas phase, electronic energies; products apart; closed-shell steps only)

[SiH3]CP
→ C1[SiH2]P1.[H][H]: ΔE 29 ± 1 kcal/mol, barrier 71 ± 2 kcal/mol
→ C=P.[SiH4]: ΔE 34 ± 1 kcal/mol, barrier 71 ± 1 kcal/mol
→ C[SiH2]P: ΔE -13 ± 1 kcal/mol, barrier 86 ± 1 kcal/mol
→ [H][H].[SiH2]=CP: ΔE 54 ± 1 kcal/mol, barrier 88 ± 1 kcal/mol